Loss of methanol: 10 computed examples (electronic energies, gas phase; products apart; closed-shell steps only; ±3 kJ/mol)

(barrier, reaction energy; kJ/mol)
COC(O)(F)/C(C)=C(/C)N | C/C(N)=C(\C)C(=O)F.CO | 165 | -8
COC(C)(O)C#CS | CC(=O)C#CS.CO | 178 | 36
C=C[C@H](N)C(=C)[C@](C)(O)OC | C=CC(N)C(=C)C(C)=O.CO | 184 | 37
CC/C(O)=C(\F)P(C)CO | CCC(=O)/C(F)=P\C.CO | 255 | 80
CC[C@](C)(C[C@H](C)N)OC | CC/C(C)=C\C(C)N.CO | 266 | 62
C=NCC(C)(CN)OC | C=N/C=C(/C)CN.CO | 268 | 57
C=C(CC=O)C(=N)OC | C=C(C#N)CC=O.CO | 272 | 59
C=NCC(C)(CN)OC | C=NCC(=C)CN.CO | 288 | 81
C#CC(=S)C[C@H](Cl)[C@@H](C)OC | C#CC(=S)CC(Cl)C=C.CO | 314 | 82
COC1(Br)CC(C)=N1 | C=C1CC(Br)=N1.CO | 345 | 120